Loss of ethylene: 12 computed examples (electronic energies, gas phase; products apart; closed-shell steps only; machine-learned potential)

barrier, reaction energy in kJ/mol
C=C1CCN(C)C1(O)CC → C=C.CC1=C(O)N(C)CC1: 268 ± 3, +103 ± 3
CCC(C)(C#N)SS → C=C.CC(=C=N)SS: 301 ± 2, +216 ± 2
C=C/C(=C\Cl)N(CC)NC → C=C.C=C/C(CCl)=N/NC: 224 ± 3, +37 ± 3
CCSC(Cl)=C=N → C=C.N=C=C(S)Cl: 322 ± 2, +119 ± 2
C#C[C@@H](CC)[C@@](C)(N)O → C=C.C=C=CC(C)(N)O: 261 ± 3, +114 ± 3
C=C1CC=C/C1=N\C(O)CC → C=C.C=C1CC=CC1/N=C\O: 267 ± 3, +130 ± 3
CCC(CC)C1=CCO1 → C=C.CC/C=C1\CCO1: 241 ± 2, +90 ± 2
CCC1C=CSN(O)C1 → C=C.ON1CC=CCS1: 277 ± 3, +113 ± 3
C/C=C(/N)SCC → C=C.CCC(N)=S: 176 ± 2, +42 ± 2
CCC/N=C(\F)C(C)N → C=C.C=N[C@@H](F)[C@@H](C)N: 261 ± 3, +141 ± 3
CCC#CC(F)=C=C=O → C#CC(F)=C=C=O.C=C: 459 ± 3, +136 ± 3
C=C(Br)C(C=N)(CC)SC=O → C=C.C=C(Br)/C(=C/N)SC=O: 215 ± 3, +71 ± 3